Addition, calculated (electronic energies, gas phase; relative to the pair in contact; closed-shell steps only)

barrier, reaction energy in kcal/mol
CN(C)CBr.O=[N+]=O | C[N+](C)(CBr)ON=O | 1.8 ± 2.1 | -14.6 ± 2.1
C#CCCBr.C[O-] | [CH-]=C(CCBr)OC | 3.3 ± 0.5 | -10.4 ± 0.5
CC#[O+].O=C(O)CBr | CC(=O)OC(=[OH+])CBr | 6.9 ± 0.6 | -0.6 ± 0.6
C=[NH2+].CC#CCBr | CC(=C=CBr)C[NH3+] | 14.7 ± 0.5 | -20.0 ± 0.5
C#CCBr.C=C[O-] | [CH-]=C(CBr)OC=C | 16.6 ± 0.5 | +16.0 ± 0.5
BrCc1ccccc1.C=[O+]C | C=[O+]CC1(CBr)C=CC=CC1 | 24.9 ± 0.8 | +13.5 ± 0.8
C=[NH2+].CC#CCBr | C/C=C(/C=[NH2+])CBr | 25.1 ± 0.5 | -48.3 ± 0.5
C[C+](C)C.Clc1ccc(CBr)cc1 | CC(C)CC1C=C(CBr)[CH+]C=C1Cl | 26.0 ± 0.9 | +3.1 ± 0.9
CS(=O)(=O)CBr.[CH2-]C#N | CS(=O)([O-])(CBr)CC#N | 30.3 ± 0.6 | +20.1 ± 0.7
C=CCBr.C=[NH2+] | C=[NH+]CCCBr | 37.9 ± 0.4 | -28.1 ± 0.4
CC(=O)CCBr.[CH2-]C#N | C[C-](CCBr)OCC#N | 50.8 ± 0.6 | +35.7 ± 0.6
BrCc1ccccc1.[BH4-] | [BH3-][C@H]1C=C[C@H](CBr)C=C1 | 52.4 ± 0.7 | +6.1 ± 0.6
N#Cc1ccc(CBr)cc1.[CH2-]C#N | C=C[N-]C1C=C(C#N)C=C/C1=C/Br | 60.7 ± 1.0 | +34.3 ± 0.9
C[C+](C)C.O=[N+]([O-])CBr | CC(C)(C)O/[N+](O)=C/Br | 72.0 ± 0.7 | -8.2 ± 0.7
CC#[O+].FC(F)(F)c1ccc(CBr)cc1 | CC(=[OH+])C1C=C(C(F)(F)F)C=C=C1CBr | 77.5 ± 1.1 | +56.7 ± 1.1